Isomers by computed energy, kcal/mol (gas phase, no zero-point energy; best shapes found; ±0.6 kcal/mol)

CC/C(CC(C)N)=N\C < CC/C(=C/C(C)N)NC < C=C(CC)N(C)C(C)N < CC[C@@]1(NC)C[C@@H](C)N1
0.0, 4.4, 7.5, 11.1

C=CC(Cl)=C=S < S=C=C=CCCl < SC#C/C=C/Cl < C=CC#CSCl < S=C=C1CC1Cl
0.0, 8.7, 10.2, 14.6, 14.9

NC1CCC(CS)=N1 < NC1(CS)CCC=N1 < NC1CC/C(=C/S)N1 < N=CCCC(=N)CS
0.0, 2.3, 3.1, 12.5

O=C(C=[N+]([O-])[O-])CF < [O-][N+]([O-])=C/C(O)=C/F < O=[N+]([O-])C/C([O-])=C/F
0.0, 14.1, 22.3

CSC(=O)/N=C1/CC=C(C)C1 < CSC(=O)N1[C@@H]2C=C(C)C[C@@H]21 < C=C(C)/C=C\C=N\C(=O)SC
0.0, 16.5, 18.9

CCC(=S)N=C(C)C < C=C(C)/N=C(\S)CC < C=C(C)N/C(S)=C\C < CC(C)=NC1(S)CC1
0.0, 6.2, 15.1, 20.6

COC(C)(P)C=O < CO[C@@]1(C)P[C@H]1O < C[OH+]C(C)=[PH]=C[O-]
0.0, 6.7, 70.7

C#COP/C(C=O)=C/C=O < C#COPC(=C=O)C1CO1 < C#CO/P=C(\C=O)C1CO1 < C#COP1=C(O)C=1C1CO1
0.0, 14.7, 15.8, 29.5

CNN(C)CS < CN[NH+](C)C[S-] < CN[NH+](C)[CH-]S
0.0, 17.1, 56.6

C/C=N/O[SiH](C)C(C)=O < C=C1O[C@@H](C)NO[Si@@H]1C < C=CNO[SiH](C)C(C)=O < C/C=N/O/[Si](C)=C(\C)O
0.0, 9.9, 13.8, 37.2